Calculated start, saddle point and product (gas phase, no zero-point energy; from a machine-learned potential, ±6 kJ/mol)

CC(=O)Cc1ccc(CCl)cc1 → C=C1C=CC(CCl)=CC1.C=C=O (loss of ketene)

Reactant (Å):
C 1.223 1.018 1.150
C -0.039 1.238 0.624
C -0.438 0.607 -0.557
C 0.451 -0.259 -1.187
C 1.718 -0.484 -0.656
C 2.117 0.155 0.512
C -1.830 0.831 -1.095
C -2.837 0.105 -0.216
C -2.966 -1.378 -0.434
O -3.473 0.698 0.626
C 3.481 -0.074 1.077
Cl 3.417 -1.066 2.574
H 1.519 1.508 2.068
H -0.730 1.901 1.129
H 0.157 -0.758 -2.100
H 2.400 -1.158 -1.157
H -2.079 1.891 -1.081
H -1.894 0.459 -2.117
H -3.417 -1.559 -1.411
H -3.586 -1.820 0.339
H -1.980 -1.841 -0.441
H 3.963 0.857 1.359
H 4.114 -0.613 0.379

Transition state (Å), 338 kJ/mol above it:
C 1.184 1.158 1.047
C -0.019 1.521 0.507
C -0.584 0.785 -0.558
C 0.100 -0.437 -1.030
C 1.428 -0.714 -0.451
C 1.934 0.034 0.553
C -1.914 1.005 -0.981
C -2.836 -0.199 -0.077
C -2.920 -1.370 -0.779
O -3.145 0.225 1.018
C 3.267 -0.267 1.154
Cl 3.097 -0.784 2.865
H 1.591 1.722 1.878
H -0.562 2.369 0.899
H 0.106 -0.511 -2.120
H 1.984 -1.558 -0.835
H -2.358 1.945 -0.676
H -2.156 0.719 -2.000
H -2.725 -1.411 -1.836
H -3.212 -2.265 -0.251
H -0.642 -1.243 -0.745
H 3.909 0.609 1.171
H 3.765 -1.074 0.628

Product (Å), at 231 kJ/mol:
C 1.044 0.972 1.049
C -0.107 1.338 0.456
C -0.517 0.756 -0.816
C 0.157 -0.534 -1.215
C 1.535 -0.698 -0.647
C 1.936 -0.008 0.431
C -1.465 1.331 -1.571
C -3.182 -0.423 0.828
C -3.317 -1.403 -0.036
O -3.069 0.436 1.599
C 3.297 -0.194 1.006
Cl 3.212 -0.843 2.681
H 1.351 1.429 1.981
H -0.730 2.108 0.890
H 0.168 -0.636 -2.300
H 2.189 -1.436 -1.095
H -1.976 2.222 -1.234
H -1.737 0.932 -2.538
H -3.080 -1.214 -1.068
H -3.680 -2.356 0.305
H -0.454 -1.364 -0.835
H 3.836 0.748 1.086
H 3.881 -0.900 0.426

Changing bonds at start, saddle and product (Å; atoms numbered as listed): C7-C8 1.52, 1.77, 3.43; C9-H21 1.09, 2.28, 2.97; C4-H21 3.00, 1.13, 1.10